Easiest computed reactions found for c1cc[nH]c1, by partner (gas phase, electronic energies; relative to separate molecules; from a machine-learned potential)

barrier and reaction energy in kcal/mol
borane → BC1CC=CN1   4.1 ± 0.4   -5.7 ± 0.4
methylborane → CBC1C=CNC1   10.5 ± 0.5   -8.3 ± 0.5
hydrogen bromide → BrC1C=CCN1   16.0 ± 0.5   2.3 ± 0.4
hydrazoic acid → [N-]=[N+]=NC1CC=CN1   28.4 ± 0.6   3.3 ± 0.6
methyl vinyl ether → CO[C@@H]1C[C@@H]2C=C[C@H]1N2   36.0 ± 0.6   -1.4 ± 0.6
imidazole → C1=C[C@H]2N[C@@H]1[C@@H]1N=CN[C@@H]12   38.0 ± 0.7   13.7 ± 0.7
hydrogen sulfide → SC1C=CCN1   38.9 ± 0.5   6.4 ± 0.4
silane → [SiH3]C1C=CCN1   41.3 ± 0.5   2.0 ± 0.4
boron trifluoride → FB(F)[C@@H]1C=CN[C@@H]1F   41.5 ± 0.6   36.3 ± 0.6
phenol → OC1=CC=C[C@@H]2[C@H]1[C@H]1C=C[C@@H]2N1   42.7 ± 0.8   26.8 ± 0.8